Calculated reactions, lowest barriers found (gas phase, electronic energies; products apart; ±3 kJ/mol)

# OC[N+]12C=C1[C-]2C(Cl)Cl

| product | reaction energy (kJ/mol) | barrier (kJ/mol) | kind |
|---|---|---|---|
| C#C/C(=N\CO)C(Cl)Cl | -359 | 41 |  |
| OC/N=C\C#CC(Cl)Cl | -350 | 60 |  |
| C#C/C(=N/CO)C(Cl)Cl | -346 | 67 |  |
| OC/N=C/C#CC(Cl)Cl | -351 | 70 |  |
| C=O.ClC(Cl)[C-]1C2C=[N+]12 | 1 | 95 | loss of formaldehyde |